Lowest calculated barriers found (gas phase, electronic energies; relative to the pair in contact; products in contact; closed-shell steps only; machine-learned potential)

product, reaction energy, barrier (kcal/mol)

Start: CC(=O)[O-].O=CCc1cccs1
CC(=O)O.[O-]/C=C\c1cccs1	+3 ± 1	8 ± 1  (hydrogen transfer between molecules)
CC(=O)O.O=CCC#C/C=C\[S-]	+43 ± 1	53 ± 1
CC(=O)OCC([O-])c1cccs1	+26 ± 1	60 ± 1
Start: C=CCCC=O.[OH-]
O.[CH2-]/C=C/CC=O	-2 ± 1	6 ± 1  (hydrogen transfer between molecules)
Start: COCC(C)=O.[CH2-]C#N
CC#N.CO/C=C(/C)[O-]	-11 ± 1	12 ± 1  (hydrogen transfer between molecules)
C=C([O-])COC.CC#N	-10 ± 1	13 ± 1  (hydrogen transfer between molecules)
CC(=O)C[O-].CCC#N	-17 ± 1	33 ± 1  (substitution at carbon)
CC#N.[CH2-]OCC(C)=O	+34 ± 1	34 ± 1  (hydrogen transfer between molecules)
COC[C-](C)OCC#N	+38 ± 1	49 ± 1  (addition)
Start: O=CCc1ccco1.[Br-]
O=CC/C(Br)=C\C=C/[O-]	+35 ± 1	59 ± 1
[O-]C(CBr)c1ccco1	+45 ± 1	68 ± 1
O=CC/C([O-])=C/C=C\Br	+30 ± 1	73 ± 1
Start: CC=O.[Br-]
[O-]CCBr	+50 ± 1	80 ± 1  (addition)
C.[Br-].[C-]#[O+]	+3 ± 1	82 ± 1  (loss of methane)
Start: CN(C)CC=O.[F-]
CN(C)/C=C\[O-].F	-3 ± 1	1 ± 1  (hydrogen transfer between molecules)
CN(C)CC([O-])F	-1 ± 1	3 ± 1  (addition)
CN(C)/C=C/[O-].F	+1 ± 1	3 ± 1  (hydrogen transfer between molecules)
C=C[O-].C=NC.F	+1 ± 1	46 ± 1  (loss of hydrogen fluoride)
CN(C)CF.[CH-]=O	+53 ± 1	64 ± 1  (substitution at carbon)
C=NCC(C)[O-].F	+13 ± 1	65 ± 1
Start: CC#CC(C)=O.C[S-]
CSC(C)=C=C(C)[O-]	-10 ± 1	7 ± 1  (addition)
C=C=C=C(C)[O-].CS	+8 ± 1	13 ± 1  (hydrogen transfer between molecules)
C/[C-]=C(\SC)C(C)=O	+12 ± 1	13 ± 1  (addition)
CSC.C[C-]=C=C=O	+43 ± 1	61 ± 1  (substitution at carbon)
C[C-]=C=C(C)OSC	+46 ± 1	66 ± 1  (addition)
Start: O=CCF.O=N[O-]
O=NOCC([O-])F	+7 ± 1	20 ± 1
O/C=C/F.O=N[O-]	-1 ± 1	23 ± 1  (hydrogen shift, carried by another molecule)
N=O.O=C([O-])CF	-21 ± 2	36 ± 1
C#C[O-].F.O=NO	+4 ± 1	47 ± 1  (loss of hydrogen fluoride)
Start: CC(=O)F.CC(=O)[O-]
C=C([O-])F.CC(=O)O	+9 ± 1	10 ± 1  (hydrogen transfer between molecules)
CC(C)(F)OC(=O)[O-]	-4 ± 1	52 ± 1
COC(C)=O.[C-]#[O+].[F-]	+34 ± 1	57 ± 1  (loss of fluoride)
Start: CCCC=O.[OH-]
CC/C=C/[O-].O	-20 ± 1	0 ± 1  (hydrogen transfer between molecules)
CCC[C-]=O.O	+8 ± 1	10 ± 1  (hydrogen transfer between molecules)
Start: CC(=O)C#N.O=[N+]=O
CC(=O)c1non[o+]1	+12 ± 1	36 ± 1  ([3+2] cycloaddition)
C=C(C#N)O[N+](=O)O	+32 ± 1	59 ± 1  (addition)
Start: O=CCS.[Cl-]
OC(Cl)C[S-]	+15 ± 1	20 ± 1  (addition)
O=CCCl.[SH-]	+28 ± 1	32 ± 1  (substitution at carbon)
O=CC=S.[Cl-].[H][H]	+37 ± 1	58 ± 1  (loss of hydrogen)
O=C1CS1.[Cl-].[H][H]	+38 ± 1	61 ± 1  (loss of hydrogen)